Easiest reactions found, calculated (electronic energies, gas phase; relative to the pair in contact; products in contact; from a machine-learned potential, ±0.7 kcal/mol)

C=C[O-].C[Si](C)(C)CCCl

| product | barrier (kcal/mol) | reaction energy (kcal/mol) |
|---|---|---|
| C=COCC[Si](C)(C)C.[Cl-] | 14.7 | -20.6 |
| C=CO.C=C[Si](C)(C)C.[Cl-] | 15.1 | -11.5 |
| C=C.C=CO[Si](C)(C)C.[Cl-] | 23.2 | -29.7 |
| C=C=O.CC[Si](C)(C)C.[Cl-] | 52.4 | -21.4 |

* * *

C=C[O-].CC(=O)OC(C)Cl

| product | barrier (kcal/mol) | reaction energy (kcal/mol) |
|---|---|---|
| C=C([O-])OC(C)Cl.C=CO | 11.6 | 7.1 |
| C=CO.C=COC(C)=O.[Cl-] | 17.4 | -10.6 |
| C=C([O-])OC(C)Cl.CC=O | 19.8 | 1.0 |

* * *

C=C[O-].CC(Cl)Oc1ccccc1

| product | barrier (kcal/mol) | reaction energy (kcal/mol) |
|---|---|---|
| C=COC(C)Oc1ccccc1.[Cl-] | 12.1 | -21.5 |
| C=CO.C=COc1ccccc1.[Cl-] | 20.9 | -10.9 |

* * *

C=C[O-].CSCCCl

| product | barrier (kcal/mol) | reaction energy (kcal/mol) |
|---|---|---|
| C=COCCSC.[Cl-] | 13.7 | -20.2 |
| C=CO.C=CSC.[Cl-] | 15.4 | -22.5 |
| C=COC.[S-]CCCl | 33.9 | 12.8 |
| C=COCCCl.C[S-] | 36.4 | 7.8 |

* * *

C=C[O-].CC(Cl)S(C)(=O)=O

| product | barrier (kcal/mol) | reaction energy (kcal/mol) |
|---|---|---|
| C=CO.C=S(=O)([O-])C(C)Cl | 8.3 | 7.7 |
| CC(Cl)=S(C)(=O)[O-].CC=O | 17.3 | 9.3 |
| C=CO.C=CS(C)(=O)=O.[Cl-] | 25.0 | -15.1 |

* * *

C=C[O-].COCCCCl

| product | barrier (kcal/mol) | reaction energy (kcal/mol) |
|---|---|---|
| C=COCCCOC.[Cl-] | 10.5 | -26.6 |
| C=CCOC.C=CO.[Cl-] | 16.6 | -18.4 |
| C=C.C=COCOC.[Cl-] | 53.5 | -7.5 |
| C=COCCOC.[CH2-]Cl | 69.0 | 52.0 |

* * *

CC#[O+].CC(Cl)[N+](=O)[O-]

| product | barrier (kcal/mol) | reaction energy (kcal/mol) |
|---|---|---|
| CO[N+](=O)C(C)Cl.[C-]#[O+] | 33.3 | 12.4 |
| CC(=O)O/[N+](O)=C(/C)Cl | 70.1 | -12.0 |
| CC(=O)O/[N+](O)=C(\C)Cl | 73.5 | -8.9 |

* * *

CC#[O+].N#Cc1ccc(CCCl)cc1

| product | barrier (kcal/mol) | reaction energy (kcal/mol) |
|---|---|---|
| CC1=[O+][C@@H]2C=C(CCCl)[C@H]1C=C2C#N | 23.6 | 17.6 |